Isomers, calculated energies in kJ/mol (gas phase, electronic energies; best shapes found; ±1.8 kJ/mol)

C=C(O)[C@@]12O[C@H](C)[C@]1(CC)O2 < C=C=C1O[C@H](C)[C@]1(CC)OO < CC#COC(C)/C(=C/C)OO
0, 276, 311